Loss of hydrogen bromide: 12 computed examples (gas phase, no zero-point energy; reactants and products apart; closed-shell steps only; machine-learned potential, ±0.6 kcal/mol)

(barrier, reaction energy; kcal/mol)
- CN[C@H]1[SiH2]ON[C@@H]1Br → Br.CNC1C=NO[SiH2]1: 23.6, 12.1
- CC#CC(=O)C(O)(Br)ONC → Br.CC#CC(=O)C(=O)ONC: 24.6, 4.3
- CN[C@H]1[SiH2]ON[C@@H]1Br → Br.CNC1=CNO[SiH2]1: 27.9, 14.6
- CSC1=C(C)CCC1Br → Br.CSC1=CCC=C1C: 32.4, 20.5
- O=C1CC=CC(F)(Br)C1 → Br.O=C1C=CC=C(F)C1: 33.7, 12.6
- C=C(O)C(O)Br.C=N/C=C/BC → Br.C=C(O)C=O.C=N/C=C/BC: 34.1, 5.8
- CCCC(Cl)(Br)C(C)C → Br.CC/C=C(/Cl)C(C)C: 46.6, 18.7
- CCCC(Cl)(Br)C(C)C → Br.CCCC(Cl)=C(C)C: 46.8, 16.6
- C[C@H]1C[C@@H](O)N/C1=C(\O)Br → Br.C[C@H]1C[C@@H](O)NC1=C=O: 50.1, 20.5
- CC(Br)CON → Br.C/C=C/ON: 55.0, 19.7
- CC(Br)C(C)(C)Cl → Br.C=CC(C)(C)Cl: 56.6, 23.4
- CCC(=O)/C(O)=C(\C)Br → Br.CCC(=O)C(C)=C=O: 67.5, 8.4